Calculated reactions, lowest barriers found (gas phase, no zero-point energy; relative to separate molecules; products apart, ions in contact; closed-shell steps only)

Start: C=CC1=CC(N)CC1
1. N[C@@H]1CCC2=CC[C@H]21; energy change +23.0 ± 0.6 kcal/mol   barrier 51.3 ± 0.6 kcal/mol  (ring closure (ring of 4))
2. C=CC1=[C-]C([NH3+])CC1; energy change +70.3 ± 0.6 kcal/mol   barrier 77.2 ± 0.6 kcal/mol  ([1,3] hydrogen shift)
3. C/C=C1\C=C(N)CC1; energy change -7.9 ± 0.6 kcal/mol   barrier 78.7 ± 0.6 kcal/mol  ([1,5] hydrogen shift)
4. C/C=C1/CC[C@@H]2N[C@H]12; energy change +12.2 ± 0.6 kcal/mol   barrier 85.2 ± 0.6 kcal/mol
5. NC/C=C1\C=CCC1; energy change +2.2 ± 0.6 kcal/mol   barrier 90.0 ± 0.6 kcal/mol  ([1,5] shift of a group)


Start: CN(C)CC(=O)OCCCl
1. C=CCl.CN(C)CC(=O)O; energy change +14.6 ± 0.7 kcal/mol   barrier 55.5 ± 0.7 kcal/mol
2. C=C(O)OCCCl.C=NC; energy change +38.2 ± 0.7 kcal/mol   barrier 75.1 ± 0.7 kcal/mol
3. CN(C)CC=O.O=CCCl; energy change +31.9 ± 0.7 kcal/mol   barrier 76.6 ± 0.7 kcal/mol
4. CN(C)C=C=O.OCCCl; energy change +43.5 ± 0.7 kcal/mol   barrier 77.1 ± 0.7 kcal/mol


Start: C=CC=C.CCOC(C)=O
1. C=CC(C)OC(=C)OCC; energy change +14.4 ± 0.4 kcal/mol   barrier 49.2 ± 0.4 kcal/mol  (addition)
2. C=C=CCC(C)(O)OCC; energy change +15.1 ± 0.4 kcal/mol   barrier 56.9 ± 0.4 kcal/mol  (addition)
3. C/C=C\CCCOC(C)=O; energy change -20.5 ± 0.4 kcal/mol   barrier 59.0 ± 2.0 kcal/mol  (addition)
4. C=CC(=C)C(C)(O)OCC; energy change +2.7 ± 0.4 kcal/mol   barrier 79.4 ± 0.4 kcal/mol  (addition)


Start: C1S[C@@H]2CO[C@H]12.CS[Si]1(C)CS1
1. CS[Si@@]1(C)CS[C@@H]2CS[C@@H]2CO1; energy change -66.0 ± 0.8 kcal/mol   barrier 23.4 ± 0.9 kcal/mol
2. CS[Si@@]1(C)OC[C@H]2SC[C@H]2CS1; energy change -81.8 ± 0.8 kcal/mol   barrier 39.8 ± 0.8 kcal/mol
3. CS[Si@]1(C)O[C@@H]2CS[C@@H]2CCS1; energy change -84.5 ± 0.8 kcal/mol   barrier 41.5 ± 0.9 kcal/mol


Start: CN1BCNC1(O)O
1. CN1BCNC1=O.O; energy change -11.7 ± 0.6 kcal/mol   barrier 31.3 ± 0.6 kcal/mol  (loss of water)
2. CN(BCN)C(=O)O; energy change -2.5 ± 0.6 kcal/mol   barrier 32.3 ± 0.6 kcal/mol
3. C[N+]1=C(O)NC[BH-]1O; energy change -12.6 ± 0.6 kcal/mol   barrier 37.3 ± 0.6 kcal/mol
4. CNBCNC(=O)O; energy change -14.9 ± 0.6 kcal/mol   barrier 43.6 ± 0.6 kcal/mol


Start: CCc1ccc(OC(C)=O)o1
1. CC/C(=C/C=C=O)OC(C)=O; energy change +14.2 ± 0.5 kcal/mol   barrier 55.5 ± 0.4 kcal/mol
2. C=C=O.CCc1ccc(O)o1; energy change +34.5 ± 0.4 kcal/mol   barrier 66.8 ± 0.5 kcal/mol  (loss of ketene)
3. CCC=C=CC(=O)OC(C)=O; energy change +18.4 ± 0.5 kcal/mol   barrier 79.0 ± 0.4 kcal/mol
4. CCC#CCC(=O)OC(C)=O; energy change +19.9 ± 0.5 kcal/mol   barrier 91.0 ± 0.4 kcal/mol


Start: COC(N)([O-])OCc1ccco1
1. COC(=O)OC/C(N)=C\C=C/[O-]; energy change -7.5 ± 0.9 kcal/mol   barrier 51.4 ± 0.8 kcal/mol
2. CO[C@@]1([O-])N[C@@]2(CC=CO2)CO1; energy change +3.1 ± 0.8 kcal/mol   barrier 54.1 ± 0.8 kcal/mol
3. COC(N)([O-])O/C=C1\C=CCO1; energy change +12.7 ± 0.8 kcal/mol   barrier 79.8 ± 0.9 kcal/mol  ([1,5] hydrogen shift)
4. COC(=O)OCN.[c-]1ccco1; energy change +25.2 ± 0.8 kcal/mol   barrier 83.7 ± 0.9 kcal/mol


Start: CNCC(ONF)SN
1. CNC[C]SN.F.N=O; energy change +36.5 ± 2.1 kcal/mol   barrier 40.0 ± 0.7 kcal/mol
2. CNC[C]SN.O=NF.[H][H]; energy change +58.9 ± 0.6 kcal/mol   barrier 78.8 ± 0.8 kcal/mol
3. C=NC.NSCONF; energy change +21.4 ± 0.6 kcal/mol   barrier 106.6 ± 0.6 kcal/mol